Ring closure (ring of 4): 12 computed examples (gas phase, electronic energies; closed-shell steps only; from a machine-learned potential)

(barrier; eV)
CCO/C=C(/Br)C(F)=C=O>>CCOC1C(=O)C(F)=C1Br  1.13 ± 0.03
C/C=C/C(=C=N)/C(O)=C/O>>C/C=C/C1=C(O)C(O)C1=N  1.14 ± 0.03
CC/C=C(O)/C(O)=C/O>>CC[C@@H]1C(O)=C(O)[C@H]1O  1.67 ± 0.02
CNS/C=C(/C=N)CF>>CNSC1NC=C1CF  1.70 ± 0.03
C=C(C)/C(C)=C(/C)CN>>CC1=C(C)C(C)(CN)C1  1.83 ± 0.03
O=C=C1C(=C=S)CC1F>>O=C1C(=S)C2=C1C(F)C2  1.92 ± 0.09
C=N/C=C(\Br)CC>>CCC1(Br)C=NC1  2.04 ± 0.02
C=NC1=CC(O)C1>>O[C@@H]1CC2=NC[C@@H]21  2.34 ± 0.02
C=C(S)C(=N)CN>>NCC1=C(S)CN1  2.39 ± 0.02
C#C[C@@](C)(N)[C@](C)(F)Cl>>C[C@]1([C@](C)(F)Cl)[C-]=C[NH2+]1  2.46 ± 0.03
C=C/C(CC)=N\C(Cl)OCF>>CCC1=CCN1C(Cl)OCF  2.52 ± 0.04
C=C=C1C/C1=C/Br>>C=C1C2=C(C2)C1Br  3.13 ± 0.02